Computed reactions, easiest found (electronic energies, gas phase; relative to separate molecules; products apart, ions in contact; closed-shell steps only; from a machine-learned potential)

CC=C=C(N)SC

| product | reaction energy (kcal/mol) | barrier (kcal/mol) |
|---|---|---|
| C=[S+][C-](N)/C=C\C | 17 ± 1 | 37 ± 1 |
| C/C=C/C(=N)SC | -22 ± 1 | 46 ± 1 |
| C=S.CCC#CN | 31 ± 1 | 46 ± 1 |
| C=C/[C-]=C(\[NH3+])SC | 51 ± 1 | 60 ± 1 |
| CC=C=C=N.CS | 28 ± 1 | 61 ± 1 |
| C/C=C(\C)C(N)=S | -33 ± 1 | 63 ± 1 |
| C.CC#CC(N)=S | 0 ± 1 | 66 ± 2 |


N[Si]1(CS)CN1.[C]1C=P[SiH2]O1

| product | reaction energy (kcal/mol) | barrier (kcal/mol) |
|---|---|---|
| N[Si@@]1(CS[C@@H]2C=P[SiH2]O2)CN1 | -72 ± 2 | -4 ± 2 |
| SC[Si@@]1(N[C@H]2C=P[SiH2]O2)CN1 | -66 ± 2 | 8 ± 2 |


CC(=O)/[O+]=C/OCO

| product | reaction energy (kcal/mol) | barrier (kcal/mol) |
|---|---|---|
| CC1=[O+]C(OCO)O1 | 16 ± 1 | 18 ± 1 |
| CC(=[OH+])O[C]OCO | 37 ± 1 | 39 ± 1 |
| C=O.CC(=O)/[O+]=C/O | 8 ± 1 | 44 ± 1 |
| C=[O+]C(O)OC(C)=O | 18 ± 1 | 44 ± 1 |


S[C@@]12O[C@@H]1CS2

| product | reaction energy (kcal/mol) | barrier (kcal/mol) |
|---|---|---|
| OC1CSC1=S | -29 ± 1 | 23 ± 1 |
| O=C(S)C1CS1 | -36 ± 1 | 37 ± 1 |
| C=COC(=S)S | -21 ± 1 | 40 ± 2 |
| S=C1OC1CS | -8 ± 1 | 44 ± 1 |


C=C(O)C(S)(/C=C/C)OCC

| product | reaction energy (kcal/mol) | barrier (kcal/mol) |
|---|---|---|
| C/C=C/[C@@]1(OCC)S[C@]1(C)O | -8 ± 1 | 36 ± 1 |
| C=C(O)C(=C=CC)OCC.S | 28 ± 1 | 55 ± 2 |
| C=C1O[C@@H](C)C[C@]1(S)OCC | -11 ± 1 | 72 ± 1 |


C=CC(C)OC(C)C

| product | reaction energy (kcal/mol) | barrier (kcal/mol) |
|---|---|---|
| C/C=C/C.CC(C)=O | -1 ± 1 | 45 ± 1 |
| C/C=C\C.CC(C)=O | 0 ± 1 | 48 ± 1 |
| C=CC=C.CC(C)O | 14 ± 1 | 68 ± 1 |
| C=CC.C=CC(C)O | 18 ± 1 | 70 ± 1 |
| C=C=CC.CC(C)O | 27 ± 1 | 80 ± 1 |
| C=CC(C)=O.CCC | 1 ± 1 | 91 ± 2 |


C=CC1COB1SCC

| product | reaction energy (kcal/mol) | barrier (kcal/mol) |
|---|---|---|
| CCSB1CC=CCO1 | -23 ± 1 | 29 ± 1 |
| C=CC=C.CCSB=O | 4 ± 1 | 37 ± 1 |
| C=C/C=C/OBSCC | 1 ± 1 | 72 ± 1 |
| C=CC1C=[O+][BH-]1SCC | 42 ± 1 | 75 ± 1 |
| C=C.C=CC1COB1S | 24 ± 1 | 77 ± 1 |


CC(C)/C(CBr)=C(/O)NN

| product | reaction energy (kcal/mol) | barrier (kcal/mol) |
|---|---|---|
| CC(C)/C(CBr)=C(/[O-])[NH2+]N | 19 ± 1 | 40 ± 1 |
| C.C/C=C(CBr)\C(O)=N\N | 4 ± 1 | 70 ± 1 |
| CC(C)C(=C=NN)CBr.O | 21 ± 1 | 71 ± 1 |


C/N=C(/C=O)C(C)=O

| product | reaction energy (kcal/mol) | barrier (kcal/mol) |
|---|---|---|
| C=N/C(C=O)=C(/C)O | -4 ± 1 | 34 ± 1 |
| CN[C]C(C)=O.[C-]#[O+] | 29 ± 1 | 54 ± 1 |
| C=[NH+]/C(C=O)=C(/C)[O-] | -3 ± 1 | 56 ± 1 |
| C=C(O)/C(C=O)=N\C | 8 ± 1 | 61 ± 1 |


C=C/N=C\C.CN=C=C=NC

| product | reaction energy (kcal/mol) | barrier (kcal/mol) |
|---|---|---|
| C/C=N\C1CC(=N\C)/C1=N/C | -47 ± 1 | 11 ± 1 |
| C=C[N-]C(C)/C(C#[N+]C)=N\C | 5 ± 2 | 17 ± 1 |


C=NC1(Cl)CCCO1

| product | reaction energy (kcal/mol) | barrier (kcal/mol) |
|---|---|---|
| ClC/N=C1/CCCO1 | -9 ± 1 | 34 ± 1 |
| C1=NC12CCCO2.Cl | 36 ± 1 | 56 ± 1 |
| C=NC(=O)CCCCl | -7 ± 1 | 57 ± 1 |
| C=CCO/C(Cl)=N\C | 18 ± 1 | 68 ± 1 |


C=NC=C=C=O.CSC=O

| product | reaction energy (kcal/mol) | barrier (kcal/mol) |
|---|---|---|
| CSCOCN=C=C=C=O | -13 ± 1 | 35 ± 1 |
| C=NC#CC(=O)OCSC | -11 ± 1 | 38 ± 1 |
| C=NC#CC(=O)C(O)SC | -7 ± 1 | 38 ± 1 |
| O=C=C/C=N\CCSC=O | -39 ± 1 | 39 ± 1 |
| C=N[C@@H]1C#CO[C@@H](SC)O1 | 51 ± 1 | 51 ± 1 |